Calculated reaction energies (gas phase, electronic energies; relative to separate molecules; products apart, ions in contact; from a machine-learned potential)

reactant: CS(=O)(=O)CF.[N-]=[N+]=N
product: CS(=O)(O)(CF)N=[N+]=[N-]
reaction energy: 156 ± 3 kJ/mol

reactant: CS(=O)(=O)CF.[N-]=[N+]=N
product: CS(=O)O.[N-]=[N+]=NCF
reaction energy: 14 ± 3 kJ/mol

reactant: CS(=O)(=O)CF.[N-]=[N+]=N
product: CS1(=O)(CF)NN=NO1
reaction energy: 241 ± 3 kJ/mol

reactant: CS(=O)(=O)CF.[N-]=[N+]=N
product: CS(=O)[O-].N=[N+]=NCF
reaction energy: 228 ± 9 kJ/mol

reactant: CS(=O)(=O)CF.[N-]=[N+]=N
product: CN(N=N)S(=O)(=O)CF
reaction energy: -12 ± 3 kJ/mol

reactant: CS(=O)(=O)CF.[N-]=[N+]=N
product: CS(=O)CF.N#N.N=O
reaction energy: 46 ± 3 kJ/mol

reactant: Br.FCC1CC1
product: BrCC1CC1.F
reaction energy: -36 ± 2 kJ/mol

reactant: Br.FCC1CC1
product: CCC(Br)CF
reaction energy: -119 ± 2 kJ/mol

reactant: Br.FCC1CC1
product: FCCCCBr
reaction energy: -114 ± 2 kJ/mol